Calculated barriers (electronic energies, gas phase; closed-shell steps only; from a machine-learned potential, ±1 kcal/mol)

product, barrier (kcal/mol)

# NC(CCC(=O)O)c1ccc(Cl)cc1
NC(CC=C(O)O)c1ccc(Cl)cc1	77.0  ([1,3] hydrogen shift)
CCC(N)c1ccc(Cl)cc1.O=C=O	79.0  (loss of carbon dioxide)
N[C@@H]1C[C@@H](C(=O)O)[C@@H]2C=C(Cl)CC=C12	88.9
# CC(C)(C)CC(N)Br
CC(C)(C)CC=[NH2+].[Br-]	18.8  (dissociation)